Calculated reactions (electronic energies, gas phase; relative to separate molecules)

From C#[N+][O-].OB(O)C1CN1

| product | barrier (kcal/mol) | kind |
|---|---|---|
| [O-]/N=C\[NH+]1CC1B(O)O | 12 ± 1 | addition |

* * *

From C=P.CC(C)(C)C1CN1

| product | barrier (kcal/mol) | kind |
|---|---|---|
| CPN1CC1C(C)(C)C | 26 ± 1 | addition |
| CC(C)(C)C1CCPN1 | 59 ± 2 |  |
| CP[C@H]1N[C@@H]1C(C)(C)C | 67 ± 1 | addition |
| CPC1(C(C)(C)C)CN1 | 67 ± 1 | addition |
| CPCC(C)(C)C1CN1 | 72 ± 1 | addition |

* * *

From C=C1PCCS1.N=COCC=O

| product | barrier (kcal/mol) | kind |
|---|---|---|
| N=COCCOCC1=PCCS1 | 31 ± 1 | addition |
| CC1(C(=O)COC=N)PCCS1 | 55 ± 1 | addition |
| C=C1SCCP1OCCOC=N | 59 ± 1 | addition |
| O=CCO/C=N\CC1PCCS1 | 59 ± 1 | addition |

* * *

From C=CC(=C)C.CP(C)C1CN1

| product | barrier (kcal/mol) | kind |
|---|---|---|
| C/C=C(/C)CC1(P(C)C)CN1 | 51 ± 2 | addition |